Computed reactions and their energies (electronic energies, gas phase; reactants and products apart; closed-shell steps only; ±0.8 kcal/mol)

reactant: CC(OC(=O)C#N)C(C)(C)C
product: C=CC(C)(C)C.N#CC(=O)O
reaction energy: 20.8 kcal/mol

reactant: CC(OC(=O)C#N)C(C)(C)C
product: CC(=O)C(C)(C)C.N=C=C=O
reaction energy: 62.0 kcal/mol

reactant: CC(OC(=O)C#N)C(C)(C)C
product: CC(=O)C#N.CC(C)(C)C=O
reaction energy: 22.5 kcal/mol


reactant: C/C(O)=C(/N)Cl.CC1C(F)=C1Cl
product: C[C@@H]1[C@H](Cl)[C@@]1(F)[C@@](C)(O)C(=N)Cl
reaction energy: -59.1 kcal/mol

reactant: C/C(O)=C(/N)Cl.CC1C(F)=C1Cl
product: CC(=O)[C@@](N)(Cl)[C@@]1(Cl)[C@H](F)[C@@H]1C
reaction energy: -60.5 kcal/mol